Partners for CCC(=O)Cl: lowest calculated barriers found (gas phase, no zero-point energy; relative to separate molecules; products apart, ions in contact; machine-learned potential, ±0.02 eV)

- dimethylborane → CCC(Cl)OB(C)C (barrier 0.37 eV, reaction energy -2.03 eV)
- nitrone → C=[N+](C)OC(=O)CC.[Cl-] (barrier 0.38 eV, reaction energy 0.23 eV)
- methanol → CCC(=O)OC.Cl (barrier 0.65 eV, reaction energy -0.55 eV)
- methanethiol → CCC(=O)SC.Cl (barrier 0.83 eV, reaction energy -0.30 eV)
- vinyl alcohol → CCC(O)(Cl)CC=O (barrier 0.84 eV, reaction energy -0.74 eV)
- formonitrile oxide → CCC1(Cl)OC=NO1 (barrier 0.84 eV, reaction energy -1.29 eV)
- boron trifluoride → CCC(=O)F.FB(F)Cl (barrier 0.89 eV, reaction energy 0.52 eV)
- water → CCC(=O)O.Cl (barrier 0.93 eV, reaction energy -0.38 eV)
- hydrogen fluoride → CCC(=O)F.Cl (barrier 1.04 eV, reaction energy -0.14 eV)
- methyl azide → CCC1(Cl)ON=NN1C (barrier 1.06 eV, reaction energy 0.24 eV)
- phosphaethene → CCC(=O)CPCl (barrier 1.08 eV, reaction energy -1.64 eV)
- furan → CC[C@@]1(Cl)O[C@H]2C=C[C@@H]1O2 (barrier 1.31 eV, reaction energy 0.55 eV)
- ammonia → CCC(N)(O)Cl (barrier 1.45 eV, reaction energy -0.20 eV)